Computed reactions, easiest found (electronic energies, gas phase; ±2 kJ/mol)

**CC[C@]1(C)[SiH2][C@]1(C)C#N**

| product | reaction energy (kJ/mol) | barrier (kJ/mol) |
|---|---|---|
| C/C=C(/C)[SiH2]C(C)=C=N | 19 | 168 |
| C[C@]12CCC(=N)[C@@]1(C)[SiH2]2 | -9 | 401 |

**ClC1=CC2(BC2)P1**

| product | reaction energy (kJ/mol) | barrier (kJ/mol) |
|---|---|---|
| C=C1BPC(Cl)=C1 | -183 | 36 |
| C=C1BC=C(Cl)P1 | -195 | 114 |
| BC1C(=C)P=C1Cl | -59 | 122 |